Computed reactions and barriers (electronic energies, gas phase; products apart; closed-shell steps only)

reactant: C[N:3](/C(CCl)=[C:4](/C)O)[O:2][CH3:1]
product: C/[N:3]=C(\CCl)[CH:4](C)O.[CH2:1]=[O:2]
bonds: broken C1-H5, O2-N3; formed C4-H5
barrier: 23.8 ± 0.7 kcal/mol
reaction energy: -17.4 ± 0.7 kcal/mol

reactant: C[N:3](/C(CCl)=[C:4](/C)O)[O:2][CH3:1]
product: C/[N:3]=C(/CCl)[CH:4](C)O.[CH2:1]=[O:2]
bonds: broken C1-H5, O2-N3; formed C4-H5
barrier: 38.7 ± 0.7 kcal/mol
reaction energy: -14.8 ± 0.7 kcal/mol

reactant: CON(C)/C(=C(\O)[CH3:3])[CH2:1][Cl:2]
product: CON(C)C(C(O)=[CH2:3])=[CH2:1].[ClH:2]
bonds: broken C1-Cl2, C3-H4; formed Cl2-H4
barrier: 41.9 ± 0.7 kcal/mol
reaction energy: 19.5 ± 0.7 kcal/mol

reactant: C[O:1][N:2](C)/C(CCl)=[C:3](/C)O
product: C[O:1][C:3](C)(O)/C(CCl)=[N:2]/C
bonds: broken O1-N2; formed O1-C3
barrier: 47.9 ± 2.1 kcal/mol
reaction energy: -31.7 ± 0.7 kcal/mol

reactant: CO[N:1](/C(CCl)=C(/C)[OH:3])[CH3:2]
product: CO/[N:1]=C(\CCl)C(C)=[O:3].[CH4:2]
bonds: broken N1-C2, O3-H4; formed C2-H4
barrier: 60.8 ± 0.7 kcal/mol
reaction energy: -4.2 ± 0.7 kcal/mol

* * *

reactant: C[C:1]12OCS[P:3]1CO[NH:2]2
product: C/[C:1]1=[N:2]/OC[PH:3]SCO1
bonds: broken C1-P3, N2-H4; formed P3-H4
barrier: 64.8 ± 0.7 kcal/mol
reaction energy: 13.1 ± 0.7 kcal/mol

reactant: C1O[C:2]2([CH3:1])[NH:3][O:4][CH2:5][P:6]2S1
product: C1O[C:2]([NH:3][CH3:1])=[P:6]S1.[O:4]=[CH2:5]
bonds: broken C1-C2, N3-O4, C5-P6; formed C1-N3
barrier: 74.0 ± 0.7 kcal/mol
reaction energy: -2.6 ± 0.7 kcal/mol

reactant: CC12NO[CH2:1][P:2]1[S:3]CO2
product: CC1(OC[SH:3])NO[CH:1]=[P:2]1
bonds: broken C1-H4, P2-S3; formed S3-H4
barrier: 76.0 ± 0.6 kcal/mol
reaction energy: 29.1 ± 0.6 kcal/mol

* * *

reactant: COC(/C(S)=C1\[CH2:2][S:3]1)=[NH:1]
product: COC1=C(S)C(=[S:3])[CH2:2][NH:1]1
bonds: broken C2-S3; formed N1-C2
barrier: 32.9 ± 0.7 kcal/mol
reaction energy: -21.1 ± 0.6 kcal/mol

* * *

reactant: NC[C:4]#C[P:3]1C[N:2]1[CH3:1]
product: NC[CH:4]=C=[P:3]C[N:2]=[CH2:1]
bonds: broken C1-H5, N2-P3; formed C4-H5
barrier: 35.2 ± 0.6 kcal/mol
reaction energy: -1.1 ± 0.6 kcal/mol

reactant: CN1CP1C#[C:1][CH2:2][NH2:3]
product: CN1CP1C#[CH:1].[CH2:2]=[NH:3]
bonds: broken C1-C2, N3-H4; formed C1-H4
barrier: 76.7 ± 0.6 kcal/mol
reaction energy: 25.4 ± 0.6 kcal/mol

reactant: CN1CP1[C:1]#[C:2]C[NH2:3]
product: CN1CP1/[CH:1]=[C:2]1\C[NH:3]1
bonds: broken N3-H4; formed C1-H4, C2-N3
barrier: 92.3 ± 0.6 kcal/mol
reaction energy: 8.9 ± 0.6 kcal/mol